Calculated reactions, lowest barriers found (electronic energies, gas phase; reactants and products apart; closed-shell steps only)

reaction, barrier, reaction energy (kcal/mol)
C#CC(C)(CO)NCCl>>C#CC(C)(CO)N=C.Cl,26.3 ± 0.6,15.5 ± 0.6
C#CC(C)(CO)NCCl>>C=C=C(C)NCCl.C=O,44.2 ± 0.6,19.4 ± 0.6
C#CC(C)(CO)NCCl>>C=N.CC(=C=CCl)CO,46.1 ± 0.7,20.8 ± 0.6
C#CC(C)(CO)NCCl>>CC12COC[C-]1[NH+]2CCl,77.3 ± 0.7,30.8 ± 0.6
C#CC(C)(CO)NCCl>>C=C1OCC1(C)NCCl,78.5 ± 0.7,-11.7 ± 0.6
C#C/C=C/N1CCCC1CC>>C#C/C=C/NCCC/C=C/C,77.2 ± 0.8,15.5 ± 0.8
CC1(O)OCO1.O=C1CCCO1>>CC1(OC(=O)CCCO)OCO1,42.1 ± 0.5,1.2 ± 0.5
NC[C@@H]1CN[C@H]1F>>F.NCC1C=NC1,46.6 ± 0.5,16.2 ± 0.5
NC[C@@H]1CN[C@H]1F>>C=CCN.N=CF,65.5 ± 2.1,11.0 ± 0.5
NC[C@@H]1CN[C@H]1F>>N=CC(CN)CF,78.9 ± 2.1,-6.9 ± 0.5